Computed reactions and their energies (gas phase, electronic energies; reactants and products apart; closed-shell steps only; from a machine-learned potential)

# C=C(N)C(C)NO

| product | reaction energy (kcal/mol) | kind |
|---|---|---|
| CC(=[NH2+])C(C)N[O-] | 29 ± 1 | [1,5] hydrogen shift |
| C/C=C(\C)N.N=O | 31 ± 1 |  |
| C=C(N)C(C)=N.O | -32 ± 1 | loss of water |
| CC(=N)C(C)NO | -4 ± 1 | [1,3] hydrogen shift |
| C=C(N)O.CC=N | -18 ± 1 |  |

* * *

# C/C=N/C(CCl)OC

| product | reaction energy (kcal/mol) | kind |
|---|---|---|
| C=O.CC/N=C\CCl | 20 ± 1 | loss of formaldehyde |
| C=C(/N=C/C)OC.Cl | 12 ± 1 | loss of hydrogen chloride |
| COC(C)/N=C\CCl | 5 ± 1 | [1,3] shift of a group |
| C=CNC(CCl)OC | 5 ± 1 | [1,3] hydrogen shift |
| C=C/N=C/CCl.CO | 21 ± 1 | loss of methanol |

* * *

# CC(F)C(F)(Cl)Cl

| product | reaction energy (kcal/mol) | kind |
|---|---|---|
| C/C(F)=C(\F)Cl.Cl | 21 ± 1 | loss of hydrogen chloride |
| C=CC(F)(Cl)Cl.F | 15 ± 1 | loss of hydrogen fluoride |
| C/C(F)=C(/F)Cl.Cl | 21 ± 1 | loss of hydrogen chloride |
| CC(F)=C(Cl)Cl.F | 15 ± 1 | loss of hydrogen fluoride |
| C[C@](F)(Cl)[C@@H](F)Cl | -3 ± 1 |  |
| F.FC1CC1(Cl)Cl | 29 ± 1 | loss of hydrogen fluoride |
| CC(F)(F)C(Cl)Cl | -7 ± 1 |  |

* * *

# C[C@H]1C=C[C@H]2CN12

| product | reaction energy (kcal/mol) | kind |
|---|---|---|
| CC1=NCC=CC1 | -24 ± 1 |  |
| CC1=CC=CCN1 | -22 ± 1 |  |
| CC1C=CCN=C1 | -19 ± 1 |  |
| CC1CC=CC=N1 | -22 ± 1 |  |

* * *

# BrC12N=C1N2.N#CC=S

| product | reaction energy (kcal/mol) | kind |
|---|---|---|
| [C-]#[N+]/C(Br)=N\C(=N)C=S | -62 ± 1 |  |

* * *

# O=[N+]([O-])CC(=[OH+])O[B-](F)(F)F

| product | reaction energy (kcal/mol) | kind |
|---|---|---|
| C=[N+]([O-])O.FB(F)F.O=C=O | 13 ± 1 |  |
| O=[N+](O)/C=C(\O)O[B-](F)(F)F | 8 ± 1 | [1,3] hydrogen shift |
| O=NOCC(=[OH+])O[B-](F)(F)F | -3 ± 1 | [1,2] shift of a group |

* * *

# CC(N)(N)CO.S=CBr

| product | reaction energy (kcal/mol) | kind |
|---|---|---|
| C[C@](N)(CO)[NH2+][C@@H]([S-])Br | -8 ± 1 | addition |
| CC(N)(N)COC(S)Br | -15 ± 1 | addition |
| CC(N)(CO)NSCBr | -14 ± 1 | addition |
| Br.NC(N)(CO)CC=S | -5 ± 1 |  |

* * *

# C[SiH2][SiH](C)C1=NCCCB1O

| product | reaction energy (kcal/mol) | kind |
|---|---|---|
| C=CC/N=C(\BO)[SiH](C)[SiH2]C | 33 ± 1 |  |
| C[SiH2]/[Si](C)=C1\NCCCB1O | 13 ± 1 | [1,3] hydrogen shift |
| C.C[SiH]1[SiH2]OB2CCCN=C21 | -11 ± 1 | loss of methane |
| C[SiH2][SiH](C)C1=[NH+]CCCB1[O-] | 15 ± 1 | [1,4] hydrogen shift |
| C.C[SiH2]/[SiH]=C1\N=CCCB1O | 33 ± 1 | loss of methane |

* * *

# C/C=C/CF.CC(N)C#CBr

| product | reaction energy (kcal/mol) | kind |
|---|---|---|
| C=C[C@H](CF)/C(Br)=C/[C@@H](C)N | -42 ± 1 | addition |
| C[C@@H](C#CBr)N[C@H](C)CCF | -19 ± 1 | addition |

* * *

# C/C=C(/C)C(O)Cl

| product | reaction energy (kcal/mol) | kind |
|---|---|---|
| C/C=C(/C)C=O.Cl | 7 ± 1 | loss of hydrogen chloride |
| C=C/C(C)=C/O.Cl | 15 ± 1 | loss of hydrogen chloride |
| C=C/C(C)=C\O.Cl | 16 ± 1 | loss of hydrogen chloride |
| C/C(=C/O)C(C)Cl | -1 ± 1 | [1,3] shift of a group |
| C[C@H]1[C@H](O)[C@@]1(C)Cl | 10 ± 1 |  |
| CCC(C)(Cl)C=O | -8 ± 1 |  |
| CC[C@]1(C)O[C@H]1Cl | 10 ± 1 |  |
| C/C(=C/Cl)C(C)O | 2 ± 1 | [1,3] shift of a group |

* * *

# O=C1C(=S)[C@H]2CS[C@@H]12

| product | reaction energy (kcal/mol) | kind |
|---|---|---|
| O=C1C=[S+]CC=C1[S-] | 10 ± 2 | ring opening |
| C=S.O=C1C=CC1=S | 27 ± 1 | retro-[2+2] cycloaddition |
| O=C=CC1CSC1=S | -12 ± 1 |  |
| O=C(C=S)C1C=CS1 | 2 ± 1 |  |
| O=C1C(S)=C2CSC12 | 17 ± 1 | [1,3] hydrogen shift |
| OC1=CC(C=S)C1=S | 4 ± 1 |  |

* * *

# C=N/N=C/C

| product | reaction energy (kcal/mol) | kind |
|---|---|---|
| C#N.CC=N | -9 ± 1 | loss of hydrogen cyanide |
| C=CNN=C | 8 ± 1 | [1,3] hydrogen shift |
| C=C/N=N/C | 7 ± 1 | [1,5] hydrogen shift |